Isomers, calculated energies in kcal/mol (gas phase, no zero-point energy; best shapes found; ±0.6 kcal/mol)

isomer,energy
C=CNC1C(=O)/C1=C/N,0.0
C=C[NH2+]C1C([O-])=C1C=N,26.6
N[C@@H]1C2=C3OC[C@@H]1N[C@H]32,30.9

isomer,energy
C/C=C(N)\C(N)=N\C,0.0
C=C/C(N)=C(/N)NC,9.2
C/C=C([NH-])/C(N)=[NH+]\C,29.4
C=C/C(N)=C(/[NH3+])[N-]C,45.1

isomer,energy
O=CC1COCC=N1,0.0
OCC1=NC=COC1,0.4
O/C=C1\COCC=N1,4.2
C=C(C=O)/N=C\CO,5.9
C=C(CO)/N=C\C=O,11.4
O/C=C1\COC2CN12,24.9

isomer,energy
CCB1CPCS1,0.0
CB1CCPCS1,2.4
CB1CSP(C)C1,5.4
CB1CPCSC1,18.7
C=[PH]1C[B-]2(C)C[S+]12,40.1
C[B-]12C[SH+]CP1C2,57.3

isomer,energy
O=C(Br)CCCBr,0.0
BrC1(Br)CCCO1,13.4
BrCC1(Br)CCO1,26.5
OCCC=C(Br)Br,28.1

isomer,energy
C=C1NCC2=C1CC2,0.0
C=C=C1CC/C1=C\N,10.3
C=C1CCC1=C=CN,13.0
C#CC1=C(CN)CC1,15.4
C#C[C@@]12CC[C@@H]1[C@@H]2N,21.9
C=C=C1CCC12CN2,26.1
C1=CNCC2CCC=12,26.3
NCC1=C=C=CCC1,41.3